Calculated reactions and barriers (gas phase, no zero-point energy; relative to separate molecules; closed-shell steps only)

reactant: C#C/C(=N/N1OO1)[CH2:1]C.OC(N=[O:3])=[CH2:2]
product: C#C/C(=N/N1OO1)[CH:1](C)[O:3]/N=C(/O)[CH3:2]
bonds: broken C1–H4; formed C1–O3, H4–C2
barrier: 1.75 ± 0.10 eV
reaction energy: -1.39 ± 0.04 eV

reactant: C=C(N=O)[OH:3].CC/C(=N\N1OO1)[C:2]#[CH:1]
product: C=C(N=O)[O:3]/[CH:1]=[CH:2]/C(CC)=N/N1OO1
bonds: broken O3–H4; formed C1–O3, C2–H4
barrier: 2.66 ± 0.04 eV
reaction energy: -1.12 ± 0.04 eV

* * *

reactant: CC1=C2C(=O)C[N:1]2[CH2:2]1
product: CC(C1=[N:1]CC1=O)=[CH2:2]
bonds: broken N1–C2
barrier: 0.69 ± 0.02 eV
reaction energy: -1.74 ± 0.02 eV

reactant: C1C([CH3:1])=C2C(=[O:2])CN12
product: C1C([OH:2])=C2C(=[CH2:1])CN12
bonds: broken C1–H3; formed O2–H3
barrier: 1.85 ± 0.03 eV
reaction energy: +0.78 ± 0.02 eV

reactant: C[C:1]1=[C:2]2C(=O)C[N:3]2[CH2:4]1
product: C[C:1]#[C:2]C(=O)C[N:3]=[CH2:4]
bonds: broken C1–C4, C2–N3
barrier: 2.37 ± 0.02 eV
reaction energy: -0.91 ± 0.02 eV